Isomers by computed energy, kcal/mol (electronic energies, gas phase; best shapes found; machine-learned potential, ±0.6 kcal/mol)

isomer,energy
C[C@@H]1CCN[C@@H]1Cl,0.0
C=C[C@@H](C)[C@H](N)Cl,13.0
C=NC(Cl)C(C)C,17.1
CC1CC[NH2+][C-]1Cl,55.5

isomer,energy
COCCCN(S)C=O,0.0
CO[C@@H]1CCN(S)[C@H]1O,3.0
COC(C=O)CCNS,13.7

isomer,energy
CC1=CNC=CC1C=N,0.0
C[C@@]12CN=C[C@@H]1[C@@H]2C=N,10.6
C[C@@]12C=NC[C@@H]1[C@@H]2C=N,10.8

isomer,energy
C=CC(C)C/C(S)=C/C,0.0
CCC(=S)C[C@@H]1C[C@H]1C,3.9
C/C=C(\S)C[C@@H]1C[C@H]1C,5.1

isomer,energy
C1CCNC1,0.0
C/C=C/NC,11.5
C=CCNC,17.0
CC1CN1C,23.0
C=[C-]C[NH2+]C,84.2

isomer,energy
C=C1CN=C(C)OC1=C,0.0
C=C1C=NC(C)OC1=C,5.6
C=C1O[C@@]2(C)N[C@H]2C1=C,18.0
C=C1O[C@]2(C)[C@H]3N2[C@@]13C,27.6
C=C(O)C(=C)C1N=C1C,33.1
C=C1[CH-][NH+]=C(C)OC1=C,35.4
C=C(O)C(=C)C1NC1=C,41.3
C#CC(=C)[C@@H]1N[C@]1(C)O,43.1
C=C(OC(C)=N)C1=CC1,46.5